Isomers by computed energy, kJ/mol (gas phase, electronic energies; best shapes found; machine-learned potential)

C/C=C(C)/C=C\C=C\NCC  0
C=CC(/C=N/CC)/C(C)=C/C  15 ± 3
C/C=C(\C)[C@@H]1C=C[C@@H]1NCC  66 ± 3

---

C=C1BN(C)C(=C)C1C  0
C=C1BC/C(=N\C)C1C  139 ± 3
C=C1BC/C(=N/C)C1C  143 ± 3
BC(=C)C(C)C(=C)N=C  256 ± 3
C/C=C1\[BH2-]C[N+]#CCC1  306 ± 3

---

C=C1CCCC([SiH3])OC1  0
CC1(C)CC1CC(=O)[SiH3]  12 ± 3
C[C@@]12CO[C@H]([SiH3])C[C@@H]1C2  15 ± 3
C[C@]1(CO)C[C@H]1/C=C/[SiH3]  37 ± 3

---

CCC(C=O)(CC)C[SiH2]F  0
CCC1(CC)C[SiH2]OC1F  36 ± 3
CCC(CC)(C[SiH3])C(=O)F  140 ± 3
CCC1(CC)CC1(F)O[SiH3]  179 ± 3

---

N=CC(=O)Br  0
N=C(Br)C=O  21 ± 2
Br[C@@]12N[C@@H]1O2  361 ± 2

---

CCOC1=NOCC1CO  0
C=C(CO)/C(=N\O)OCC  37 ± 3
C=C(CO)/C(=[NH+]\[O-])OCC  86 ± 3
C=C(CO)C(N=O)OCC  135 ± 3

---

N[C@@H]1[C@H](N=O)NC(=O)[C@H]1O  0
N/C=C(O)/C(O)=N\C=N/O  6 ± 3
N=CC(O)/C(O)=N\C=N/O  37 ± 3
N[C@@H]1[C@H](N=O)N=C(O)[C@H]1O  58 ± 3

---

C=C(C)[SiH](N)Cl  0
CC(C)=[Si](N)Cl  115 ± 2
C[C@@]1(Cl)C[Si@H]1N  218 ± 2

---

CC1=C(Cl)O[SiH2]C1C  0
C/C([SiH3])=C(\C)C(=O)Cl  107 ± 2
C[C@@H]1[SiH2][C@]1(C)C(=O)Cl  145 ± 2
C[C@@H]1C(Cl)=[O+][SiH-][C@@H]1C  172 ± 2

---

C=C(C=O)/C(C#CCl)=N/C#N  0
C=CC(=O)/C(C#CCl)=N/C#N  6 ± 3
N#C/N=C(\C#CCl)[C@@]12C[C@@H]1O2  225 ± 3